Loss of methanethiol, calculated (electronic energies, gas phase; products apart; closed-shell steps only; ±2 kJ/mol)

barrier, reaction energy in kJ/mol
- COP/C(F)=C(\O)SC → COPC(F)=C=O.CS: 183, 99
- C=C1NC1SC → C=C1C=N1.CS: 241, 130
- CCCNCC(C)(C)SC → C=C(C)CNCCC.CS: 285, 103
- CSC(C)(C)C → C=C(C)C.CS: 288, 96
- C#CCC(C)(C)SC → C#CCC(=C)C.CS: 296, 100